Computed reactions, easiest found (electronic energies, gas phase; products apart, ions in contact; from a machine-learned potential)

**CN/C(C)=C(/C)OCN**

| product | barrier (kcal/mol) | reaction energy (kcal/mol) |
|---|---|---|
| C=N.CNC(C)C(C)=O | 38.5 ± 0.7 | 8.2 ± 0.6 |
| C=[NH2+].CN/C(C)=C(/C)[O-] | 45.1 ± 2.1 | 38.4 ± 2.1 |
| C=N.CN/C(C)=C(/C)O | 50.0 ± 2.2 | 15.2 ± 0.6 |
| C=C=C(C)NC.NCO | 81.4 ± 0.6 | 30.6 ± 0.6 |
| C/N=C(\C)C(C)OCN | 82.3 ± 0.6 | -1.9 ± 0.6 |